Easiest reactions found, calculated (gas phase, electronic energies; products apart; closed-shell steps only)

From CC(N)CN(C)N(C)CO

| product | barrier (kcal/mol) | reaction energy (kcal/mol) |
|---|---|---|
| C=NCO.CNCC(C)N | 65.7 ± 0.7 | -0.7 ± 0.7 |
| C=O.CNN(C)CC(C)N | 78.3 ± 0.7 | 20.9 ± 0.7 |

From CCC(=O)C1(O)CNCC1=O

| product | barrier (kcal/mol) | reaction energy (kcal/mol) |
|---|---|---|
| CC[C@]1(O)O[C@]12CNCC2=O | 50.4 ± 0.8 | 15.5 ± 0.8 |
| C=NCC(O)(C=O)C(=O)CC | 89.1 ± 2.1 | 16.4 ± 0.8 |
| CCC(=O)C(=O)C(=O)CNC | 91.2 ± 0.8 | 16.0 ± 0.8 |
| CCC=O.O=C1CNCC1=O | 105.8 ± 0.8 | 26.6 ± 0.8 |